Calculated reactions and barriers (gas phase, no zero-point energy; reactants and products apart; from a machine-learned potential)

C[O:1][Br:2].FC(F)(Cl)[SH:3] → C[OH:1].FC(F)(Cl)[S:3][Br:2] (exchange): broken O1–Br2, S3–H4; formed O1–H4, Br2–S3; activation energy 29.4 ± 2.1 kcal/mol; ΔE = -31.2 ± 0.6 kcal/mol

C[N:1]([F:2])[O:3][C:4](C)(C)[NH2:5] → C[C:4](C)=[NH:5].C[N:1]=[O:3].[FH:2] (fragmentation): broken N1–F2, O3–C4, N5–H6; formed F2–H6; activation energy 15.8 ± 0.6 kcal/mol; ΔE = 1.7 ± 0.6 kcal/mol